Calculated reactions, lowest barriers found (gas phase, no zero-point energy; reactants and products apart; closed-shell steps only)

product, reaction energy, barrier (kcal/mol)

From C#C/C(=C(\CC)OC)C(C)F
C=C=C(C(C)F)C1(OC)CC1	+10.6 ± 0.8	66.6 ± 2.1
C#C[C@@](C)(C(=O)CC)[C@@H](C)F	-20.6 ± 0.8	74.4 ± 0.8
C#CC(=C=CC)C(C)F.CO	+32.4 ± 0.8	81.8 ± 0.8

From C/C(=C/Cl)CSS
CC1(CCl)CS1=S	+10.9 ± 0.5	26.5 ± 0.5
C/C(C=S)=C/Cl.S	+20.9 ± 0.5	67.6 ± 0.5

From CC/C(=C/F)C(=O)NC
CCC(=C/F)/C(O)=N\C	+15.1 ± 0.6	47.0 ± 0.6
CCC1=C(NC)OC1F	+33.7 ± 0.6	61.3 ± 0.6
C=N.CCC(=C=O)CF	+42.6 ± 0.6	74.1 ± 0.6
CC/C=C/F.CN=C=O	+21.0 ± 0.6	79.1 ± 0.7
CNC(=O)C1(CF)CC1	+4.2 ± 0.6	81.0 ± 2.1

From C#CC(C)CS.CCC(Cl)C=O
CC[C@@H](Cl)[C@@H](O)C=C=C(C)CS	-19.2 ± 0.8	26.3 ± 0.8
C#C[C@@H](C)CS[C@@H](O)[C@@H](Cl)CC	-13.9 ± 0.8	36.5 ± 0.8